[R]C([O-])C(C)=O ([1,4] hydrogen shift): calculated barriers against R (electronic energies, gas phase; lowest routes found)

R = methoxy: COC([O-])C(C)=O → C=C([O-])C(O)OC

| R | barrier (eV) | reaction energy (eV) |
|---|---|---|
| fluoromethyl | 0.77 ± 0.02 | -0.39 ± 0.02 |
| 4-methylphenyl | 0.74 ± 0.02 | -0.24 ± 0.02 |
| carboxymethyl | 0.72 ± 0.02 | -0.33 ± 0.02 |
| H | 0.63 ± 0.01 | -0.46 ± 0.01 |
| propynyl | 0.71 ± 0.01 | -0.33 ± 0.02 |
| methoxycarbonyl | 0.73 ± 0.02 | -0.37 ± 0.02 |
| cyclobutyl | 0.71 ± 0.02 | -0.37 ± 0.02 |
| 4-chlorophenyl | 0.76 ± 0.04 | -0.21 ± 0.04 |
| isopropenyl | 0.73 ± 0.01 | -0.39 ± 0.01 |
| 4-(trifluoromethyl)phenyl | 0.81 ± 0.05 | -0.20 ± 0.05 |
| 4-aminophenyl | 0.74 ± 0.04 | -0.25 ± 0.04 |
| oxiranyl | 0.73 ± 0.02 | -0.41 ± 0.02 |
| acetamido | 0.90 ± 0.03 | -0.17 ± 0.03 |
| 4-methoxyphenyl | 0.75 ± 0.02 | -0.23 ± 0.02 |
| 4-cyanophenyl | 0.82 ± 0.04 | -0.19 ± 0.04 |
| 2-hydroxyethyl | 1.03 ± 0.01 | +0.06 ± 0.01 |
| carbamoyl | 0.87 ± 0.02 | -0.17 ± 0.03 |
| dimethylphosphino | 0.87 ± 0.02 | +0.17 ± 0.03 |
| chloromethyl | 0.82 ± 0.02 | -0.13 ± 0.02 |
| trifluoromethyl | 0.76 ± 0.03 | -0.27 ± 0.03 |
| methoxy | 0.98 ± 0.01 | 0.00 ± 0.01 |
| tert-butyl | 0.68 ± 0.02 | -0.39 ± 0.02 |
| difluoromethyl | 0.77 ± 0.02 | -0.30 ± 0.02 |
| amino | 0.81 ± 0.02 | -0.24 ± 0.02 |
| cyanomethyl | 0.79 ± 0.02 | -0.23 ± 0.02 |
| acetyl | 0.69 ± 0.01 | -0.42 ± 0.01 |
| 4-fluorophenyl | 0.76 ± 0.04 | -0.21 ± 0.04 |
| isopropyl | 0.70 ± 0.01 | -0.41 ± 0.02 |
| hydroxymethyl | 0.88 ± 0.01 | -0.20 ± 0.01 |
| ethyl | 0.66 ± 0.01 | -0.44 ± 0.01 |
| benzyl | 0.75 ± 0.02 | -0.28 ± 0.02 |
| hydroxy | 0.97 ± 0.01 | -0.06 ± 0.01 |
| 2-thienyl | 0.84 ± 0.03 | -0.17 ± 0.03 |
| cyclopropyl | 0.73 ± 0.01 | -0.31 ± 0.02 |
| aminomethyl | 0.76 ± 0.02 | -0.38 ± 0.02 |
| propargyl | 0.68 ± 0.01 | -0.39 ± 0.01 |
| carboxy | 0.72 ± 0.01 | -0.36 ± 0.01 |
| ethynyl | 0.73 ± 0.01 | -0.30 ± 0.02 |
| dimethylamino | 0.85 ± 0.02 | -0.26 ± 0.02 |
| 2-furyl | 0.74 ± 0.02 | -0.25 ± 0.02 |
| methyl | 0.67 ± 0.01 | -0.43 ± 0.01 |
| trimethylsilyl | 0.74 ± 0.03 | -0.26 ± 0.03 |
| 4-pyridyl | 0.76 ± 0.03 | -0.22 ± 0.03 |
| fluoro | 1.13 ± 0.02 | +0.16 ± 0.02 |
| formyl | 0.73 ± 0.01 | -0.37 ± 0.01 |
| 2-oxopropyl | 0.77 ± 0.02 | -0.23 ± 0.02 |
| methoxymethyl | 0.77 ± 0.01 | -0.38 ± 0.01 |
| allyl | 0.70 ± 0.01 | -0.37 ± 0.01 |